Calculated reactions (electronic energies, gas phase; machine-learned potential)

# CNC1=CCC1N=O
→ C=C/C(=C\N=O)NC: Ea = 27.6 ± 0.6 kcal/mol
→ C=C/C(=C/N=O)NC: Ea = 30.2 ± 2.1 kcal/mol
→ CN=C=CC/C=N/O: Ea = 35.0 ± 0.6 kcal/mol
→ CN[C@]12C=C[C@H]1NO2: Ea = 47.6 ± 0.6 kcal/mol

* * *

# COC1(SC)CC=CN1
→ COC1=NC=CC1.CS: Ea = 37.7 ± 0.6 kcal/mol
→ CO.CSc1ccc[nH]1: Ea = 50.8 ± 0.7 kcal/mol
→ CO.CSC1=NC=CC1: Ea = 51.9 ± 0.6 kcal/mol
→ COC1([S-])CC=C[NH+]1C: Ea = 71.4 ± 0.7 kcal/mol

* * *

# C[SiH2][C@H](S)[C@H]1C=N1
→ C[SiH2][C@@H]1S[C@H]2N[C@H]21: Ea = 39.4 ± 0.5 kcal/mol
→ C1=CN1.C[SiH2]C=S: Ea = 59.4 ± 0.5 kcal/mol
→ C[Si@@H](S)C[C@H]1C=N1: Ea = 59.6 ± 0.5 kcal/mol